Calculated reactions, lowest barriers found (gas phase, no zero-point energy; reactants and products apart; closed-shell steps only; machine-learned potential)

reaction, barrier, reaction energy (kcal/mol)
C#CCOC.NC(=O)NO>>C=C(COC)O/C(N)=N\O  40.9 ± 0.7  -13.8 ± 0.7
C#CCOC.NC(=O)NO>>COC/C=C/O/C(N)=N\O  44.1 ± 0.7  -11.5 ± 0.7
C#CCOC.NC(=O)NO>>COC/C(=C/NO)C(N)=O  52.5 ± 0.7  -38.5 ± 0.7
C#CCOC.NC(=O)NO>>C=C=COC.N/C(O)=N/O  61.7 ± 0.7  5.7 ± 0.7
C#CCOC.NC(=O)NO>>C=C(COC)OC(=N)NO  72.8 ± 0.7  -12.3 ± 0.7
CC(Cl)CC=N>>C=CCC=N.Cl  57.6 ± 0.4  21.6 ± 0.4
CC(Cl)CC=N>>C/C=C\C=N.Cl  60.2 ± 0.4  17.4 ± 0.4
CC(Cl)CC=N>>C=CCl.C=CN  67.0 ± 0.4  30.1 ± 0.4
CC(Cl)CC=N>>CC(C=N)CCl  76.8 ± 0.4  1.2 ± 0.4
CC(Cl)CC=N>>CC(Cl)/C=C/N  91.7 ± 0.5  1.1 ± 0.4
CC(Cl)CC=N>>CC(Cl)CC#N.[H][H]  103.8 ± 2.1  15.5 ± 0.4
C[C@@H]1CN(C)[C@]1(C)O>>CNCC(C)C(C)=O  36.6 ± 0.6  -10.6 ± 0.6
C[C@@H]1CN(C)[C@]1(C)O>>C.CC1CN(C)C1=O  76.2 ± 0.6  -5.0 ± 0.6